Calculated barriers (electronic energies, gas phase; relative to the pair in contact; from a machine-learned potential, ±0.8 kcal/mol)

{"reactant": "C/N=C/c1ccc(Cl)cc1.[Br-]", "reactions_kcal_mol": [{"product": "C/N=C/c1ccc(Br)cc1.[Cl-]", "barrier": 40.7, "type": "substitution at carbon"}]}